Addition: 25 computed examples (electronic energies, gas phase; relative to separate molecules; closed-shell steps only; from a machine-learned potential, ±0.04 eV)

(barrier, reaction energy; eV)
CS/C(N)=N\O.N[C@@H]1C2=C[C@@H]21>>CSC(=N)N(O)[C@H]1[C@@H]2[C@H](N)[C@@H]21  0.62  -1.71
CN1C=NOC1.O=C1[C@@H](O)[C@@H]1S>>CN1CON[C@H]1S[C@@H]1C(=O)[C@H]1O  0.77  -0.29
FC1=C=[PH]=C1Cl.SCCCCS>>FC1=C(Cl)P[C@@H]1[C@@H](CS)CCS  0.84  -3.32
BN1CCC1C.C1=NCN=CC1>>CC1CCN1BN1CCC=NC1  0.97  -1.92
C=CC(S)C=S.CN=C=CCCl>>C=CC(C=S)S/C(CCCl)=N\C  1.01  -1.37
C=C1CCO1.Cn1[nH]c(=O)sc1=O>>Cn1c(=O)sc(=O)n1C1(C)CCO1  1.06  -1.06
Nc1n[nH]cc1O.OC/C=C/[SiH3]>>NC1=NN[C@@H]([C@H](CO)C[SiH3])C1=O  1.12  -0.94
N[C@@H]1[SiH2][C@@H]1Cl.O=C(O)C1OS1>>N[C@H]1[C@@H](Cl)[Si@H]1O[C@@H](O)[C@@H]1OS1  1.26  -1.56
BCC(C)F.Bn1cccc1O>>BN1CC=C[C@@]1(O)BC[C@@H](C)F  1.27  -0.62
Brc1ccoc1.NOC1=C(S)C1>>NOC1=C(SC2C=C(Br)CO2)C1  1.46  -0.30
C=C=C(S)C=C.O=CONS>>C=C/C(S)=C\CC(=O)ONS  1.55  -1.77
C/C=C(\O)N=S.CSCC1CS1>>CC/C(O)=N\S[C@@H]1S[C@H]1CSC  1.65  -1.64
CC1(O)BOC1.NC#CS>>CC1(O/C(N)=C/S)BOC1  1.71  -1.63
C=C1NC1CBr.CC(=C=N)CBr>>C/C(=C\Br)C(=N)[C@@]1(C)N[C@@H]1CBr  1.73  -1.91
C=NC(C)SC.O=c1o[nH]nc1Cl>>CS/C(C)=N/CC1(O)ONN=C1Cl  1.82  -0.61
CN(O)C(=N)F.N[C@@H]1[C@H]2C(=O)N12>>CN(O)[C@@](N)(F)N[C@@H]1[C@H]2C(=O)N12  1.82  -0.66
C1=CNCCC1.O=C(O)C(O)F>>O[C@@H](F)C(O)(O)[C@@H]1C=CCCN1  1.86  -0.18
Nc1n[nH]cc1O.OC/C=C/[SiH3]>>NC1=NN=C[C@@]1(O)[C@H]([SiH3])CCO  1.88  -0.36
C=NCC(=N)F.NNC=C1CC1>>C=NC[C@@H](F)N[C@@H](NN)C1=CC1  2.01  +0.22
C1NOC2ON12.N#CN1CC1N>>N=C(N1CN2O[C@@H]2O1)N1C[C@H]1N  2.19  -0.74
S=C1CN1.SC/N=N/S>>SCN(NS)SC1=CN1  2.31  +1.58
C=CNCS.ON(O)CBr>>ON(CBr)OCCNCS  2.41  -0.42
CPCCF.CSN=C=S>>CS/N=C(/S)CPCCF  3.26  -0.42
C=CCOCF.CN(N)C1CN1>>CN(N)C1CN1CCCOCF  3.39  -0.89
CN(C)/C=N/N.N/C=C/CBr>>CN(/C=N/N)CC(N)CCBr  3.65  -0.84